Easiest reactions found, calculated (electronic energies, gas phase; products apart; machine-learned potential)

reaction, reaction energy, barrier (kcal/mol)
FC/N=C(\Cl)OC(Br)/C=C/Br>>O=C(Cl)N(CF)C(Br)/C=C/Br,-21.8 ± 0.8,33.6 ± 0.8
CCC1=C(S)C(N)CO1>>CC[C@]12OC[C@@H](N)[C@H]1S2,-0.7 ± 0.6,46.4 ± 0.6
CCC1=C(S)C(N)CO1>>C.C=C1OCC(N)C1=S,19.1 ± 0.6,73.7 ± 0.7
CCC1=C(S)C(N)CO1>>CC/C(=C\S)OCC=N,19.4 ± 0.6,85.5 ± 0.7
CCC1=C(S)C(N)CO1>>CC/C(OC)=C(\S)C=N,15.9 ± 0.6,104.1 ± 0.6
F[C@H]1CC[Si@]2(F)C=CC[C@H]12>>F[Si]1(F)/C=C\C/C=C\CC1,-31.8 ± 0.7,34.4 ± 0.7
F[C@H]1CC[Si@]2(F)C=CC[C@H]12>>F.F[Si@@]12C=CC[C@@H]1C=CC2,12.8 ± 0.7,61.4 ± 0.7
F[C@H]1CC[Si@]2(F)C=CC[C@H]12>>F.F[Si]12C=CCC1=CCC2,21.4 ± 0.7,62.6 ± 0.7
F[C@H]1CC[Si@]2(F)C=CC[C@H]12>>CC[C@H](F)[C@H]1C=CC=[Si]1F,50.4 ± 0.7,79.9 ± 0.7
F[C@H]1CC[Si@]2(F)C=CC[C@H]12>>F[C@]12CC[Si@]3(F)C[C@H]1C[C@H]23,15.1 ± 0.7,79.9 ± 2.1